Calculated reaction energies (gas phase, electronic energies; relative to separate molecules; products apart, ions in contact; closed-shell steps only)

reactant: COC(F)N=N.NCOC#CO
product: COC(F)N(N)C(=C=O)OCN
reaction energy: -202 ± 4 kJ/mol

reactant: COC(F)N=N.NCOC#CO
product: CO/C(F)=N/N/C(=C/O)OCN
reaction energy: -263 ± 4 kJ/mol

reactant: CC1=C(N=N)C(F)C1
product: C=C1CC(F)/C1=N/N
reaction energy: -21 ± 2 kJ/mol

reactant: CC1=C(N=N)C(F)C1
product: C[C@@H]1C[C@@H](F)C1=[N+]=[N-]
reaction energy: -18 ± 2 kJ/mol

reactant: CC1=C(N=N)C(F)C1
product: C=C1CC=C1N=N.F
reaction energy: 78 ± 2 kJ/mol

reactant: CC1=C(N=N)C(F)C1
product: N=N[C@@]12C[C@@H]1C[C@@H]2F
reaction energy: 22 ± 2 kJ/mol

reactant: CC1=C(N=N)C(F)C1
product: C[C@@]12C[C@]1(F)/C2=N\N
reaction energy: 120 ± 2 kJ/mol

reactant: CC1=C(N=N)C(F)C1
product: CC1=CC=C1N=N.F
reaction energy: 221 ± 2 kJ/mol

reactant: CC1=C(N=N)C(F)C1
product: CC1=CC(F)/C1=N\N
reaction energy: -26 ± 2 kJ/mol

reactant: NCC1(Cl)CNC1
product: Cl.NC=C1CNC1
reaction energy: 84 ± 2 kJ/mol

reactant: NCC1(Cl)CNC1
product: Cl.NCC1=CNC1
reaction energy: 101 ± 2 kJ/mol

reactant: NCC1(Cl)CNC1
product: NCC1(CCl)CN1
reaction energy: 2 ± 2 kJ/mol

reactant: NCC1(Cl)CNC1
product: C=N.ClC1CNC1
reaction energy: 109 ± 2 kJ/mol

reactant: COCO/C(C)=[NH+]\C1CC1
product: C=CC/[NH+]=C(/C)OCOC
reaction energy: -25 ± 3 kJ/mol

reactant: COCO/C(C)=[NH+]\C1CC1
product: C=O.CO/C(C)=[NH+]\C1CC1
reaction energy: 65 ± 3 kJ/mol

reactant: O=C1C=CC([O-])(F)C=C1C(F)F
product: O=C1C=CC([O-])=C(C(F)F)C1F
reaction energy: -16 ± 4 kJ/mol

reactant: O=C1C=CC([O-])(F)C=C1C(F)F
product: O=C1C=C(C(F)F)C([O-])=CC1F
reaction energy: 12 ± 4 kJ/mol

reactant: O=C1C=CC([O-])(F)C=C1C(F)F
product: O=C1C=CC([O-])(F)C(C(F)F)=C1
reaction energy: -7 ± 4 kJ/mol

reactant: CC1=C[C@@H](C)C[C@@H]1Cl
product: CC1=CCC(C)=C1.Cl
reaction energy: 61 ± 2 kJ/mol

reactant: C[C@@]1(CF)C[C@@]2(F)C[C@@H]1O2
product: C=CC(C)(CF)CC(=O)F
reaction energy: -84 ± 3 kJ/mol

reactant: C[C@@]1(CF)C[C@@]2(F)C[C@@H]1O2
product: C=C(F)CC(C)(C=O)CF
reaction energy: -15 ± 3 kJ/mol

reactant: C[C@@]1(CF)C[C@@]2(F)C[C@@H]1O2
product: C=C1C[C@@]2(F)C[C@@H]1O2.CF
reaction energy: 126 ± 3 kJ/mol

reactant: C#C[C@@H]1C[C@H](C)O1
product: C#CC=C.CC=O
reaction energy: 16 ± 1 kJ/mol

reactant: C#C[C@@H]1C[C@H](C)O1
product: C#CC=O.C=CC
reaction energy: 45 ± 1 kJ/mol

reactant: C#C[C@@H]1C[C@H](C)O1
product: C#CC(O)CC=C
reaction energy: -21 ± 1 kJ/mol

reactant: C#C[C@@H]1C[C@H](C)O1
product: C#C/C=C/C(C)O
reaction energy: -49 ± 1 kJ/mol

reactant: CC1=CCC(Cl)N1CO
product: Cc1cccn1CO.Cl
reaction energy: 7 ± 3 kJ/mol

reactant: CC1=CCC(Cl)N1CO
product: C=O.CC1=NC(Cl)CC1
reaction energy: 70 ± 3 kJ/mol

reactant: CC1=CCC(Cl)N1CO
product: C=O.CC1=CCC(Cl)N1
reaction energy: 86 ± 3 kJ/mol

reactant: C/C(O)=N\F.O=C1CN1CBr
product: CC(=O)N(F)C1(O)CN1CBr
reaction energy: -74 ± 3 kJ/mol

reactant: C/C(O)=N\F.O=C1CN1CBr
product: CC(O)(NF)OC1=CN1CBr
reaction energy: 177 ± 3 kJ/mol

reactant: CCC#CCC(F)CC
product: CCC#C/C=C\CC.F
reaction energy: 53 ± 3 kJ/mol

reactant: CCC#CCC(F)CC
product: CCC#C/C=C/CC.F
reaction energy: 55 ± 3 kJ/mol

reactant: CCC#CCC(F)CC
product: C/C=C/CC#CCC.F
reaction energy: 67 ± 3 kJ/mol

reactant: CCC#CCC(F)CC
product: C/C=C\F.C=C=CCC
reaction energy: 122 ± 3 kJ/mol

reactant: CCC#CCC(F)CC
product: C/C=C/F.C=C=CCC
reaction energy: 124 ± 3 kJ/mol

reactant: NNC1CBO1
product: B=O.C=CNN
reaction energy: 19 ± 2 kJ/mol

reactant: NNC1CBO1
product: NNBCC=O
reaction energy: -33 ± 2 kJ/mol

reactant: NNC1CBO1
product: N/[NH+]=C1/C[BH2-]O1
reaction energy: 45 ± 2 kJ/mol